Calculated barriers (gas phase, electronic energies; relative to separate molecules; from a machine-learned potential)

Reactant: CCC(C)(S)C#CN
Product: CC[C@@]1(C)S[C@@H]1[C]N
Barrier: 43.4 ± 0.6 kcal/mol

Reactant: CCC(C)(S)C#CN
Product: CC[C@@]1(C)S[C@H]1[C]N
Barrier: 43.5 ± 0.7 kcal/mol

Reactant: CCC(C)(S)C#CN
Product: CCC(C)=C=C(N)S
Barrier: 44.2 ± 0.6 kcal/mol

Reactant: CCC(C)(S)C#CN
Product: CCC(C)=C=C=N.S
Barrier: 55.0 ± 0.6 kcal/mol

Reactant: CCC(C)(S)C#CN
Product: C/C=C(\C)C#CN.S
Barrier: 57.4 ± 2.1 kcal/mol

Reactant: CCC(C)(S)C#CN
Product: C=C.CC(S)=C=CN
Barrier: 58.3 ± 0.6 kcal/mol

Reactant: CCC(C)(S)C#CN
Product: CCC1(C)S/C1=C/N
Barrier: 62.9 ± 2.1 kcal/mol

Reactant: CCC(C)(S)C#CN
Product: CCC(C)(S)C=C=N
Barrier: 75.0 ± 0.6 kcal/mol


Reactant: C=NCN=C=O.ClC1=CCC1
Product: O=C=N/C=N/C[C@@H]1CC[C@H]1Cl
Barrier: 28.1 ± 0.8 kcal/mol

Reactant: C=NCN=C=O.ClC1=CCC1
Product: C=N/C=N\C(=O)[C@@H]1CC[C@H]1Cl
Barrier: 38.1 ± 0.8 kcal/mol

Reactant: C=NCN=C=O.ClC1=CCC1
Product: C=N/C=N\C(=O)C1(Cl)CCC1
Barrier: 38.4 ± 0.8 kcal/mol

Reactant: C=NCN=C=O.ClC1=CCC1
Product: C=NCNC(=O)C1CC=C1Cl
Barrier: 44.4 ± 0.8 kcal/mol

Reactant: C=NCN=C=O.ClC1=CCC1
Product: C=NC[C@@]1(Cl)CC[C@H]1N=C=O
Barrier: 50.3 ± 0.9 kcal/mol

Reactant: C=NCN=C=O.ClC1=CCC1
Product: C=NCNC(=O)C1(Cl)C=CC1
Barrier: 50.3 ± 0.8 kcal/mol


Reactant: C[C@@H](/C(F)=C(\Cl)Br)[C@H](N)C[SiH3]
Product: C/C=C(/F)C(Cl)Br.N=CC[SiH3]
Barrier: 48.3 ± 0.8 kcal/mol

Reactant: C[C@@H](/C(F)=C(\Cl)Br)[C@H](N)C[SiH3]
Product: C/C=C(/F)C(Cl)Br.N/C=C\[SiH3]
Barrier: 54.5 ± 0.8 kcal/mol

Reactant: C[C@@H](/C(F)=C(\Cl)Br)[C@H](N)C[SiH3]
Product: C[C@@H](/C=C(\Cl)Br)[C@H](N)C[SiH2]F
Barrier: 55.3 ± 0.8 kcal/mol

Reactant: C[C@@H](/C(F)=C(\Cl)Br)[C@H](N)C[SiH3]
Product: C/C=C(\F)[C@@](Cl)(Br)[C@H](N)C[SiH3]
Barrier: 65.0 ± 2.8 kcal/mol

Reactant: C[C@@H](/C(F)=C(\Cl)Br)[C@H](N)C[SiH3]
Product: CC(=C=C(Cl)Br)C(N)C[SiH3].F
Barrier: 79.2 ± 0.8 kcal/mol